Lowest calculated barriers found (electronic energies, gas phase; products apart; closed-shell steps only; from a machine-learned potential)

From CC/C(CS)=C(\C)O
1. C=C(CC)C(C)=O.S; barrier 32 ± 1 kcal/mol; energy change 8 ± 1 kcal/mol  (loss of hydrogen sulfide)
2. C=C(CC)C(C)(O)S; barrier 56 ± 2 kcal/mol; energy change 4 ± 1 kcal/mol  ([1,3] shift of a group)
3. CCC(CS)C(C)=O; barrier 65 ± 1 kcal/mol; energy change -10 ± 1 kcal/mol  ([1,3] hydrogen shift)
4. C=C=C(CC)CS.O; barrier 83 ± 1 kcal/mol; energy change 30 ± 1 kcal/mol  (loss of water)
From C#C[Si](Cl)(CC)CCC
1. C=C=[Si](Cl)CC.C=CC; barrier 65 ± 1 kcal/mol; energy change 60 ± 1 kcal/mol  (loss of propene)
2. C=C.C=C=[Si](Cl)CCC; barrier 66 ± 1 kcal/mol; energy change 63 ± 1 kcal/mol  (loss of ethylene)
3. CC[Si@@]1(Cl)C=C[C@H](C)C1; barrier 78 ± 2 kcal/mol; energy change -24 ± 1 kcal/mol
4. CC[Si@@]1(Cl)C=C[C@@H](C)C1; barrier 79 ± 2 kcal/mol; energy change -24 ± 1 kcal/mol
5. CCC[Si]1(Cl)C=CCC1; barrier 81 ± 2 kcal/mol; energy change -23 ± 1 kcal/mol
6. CC[Si]1(Cl)C=CCCC1; barrier 84 ± 2 kcal/mol; energy change -26 ± 1 kcal/mol